Computed reactions and barriers (gas phase, no zero-point energy; reactants and products apart; closed-shell steps only)

reactant: C1CC([OH:1])=[C:2]([F:3])SS1
product: C1CC([O-:1])=[C:2]=[S+]S1.[FH:3]
bonds: broken O1-H4, C2-F3; formed F3-H4
barrier: 39.3 ± 0.6 kcal/mol
reaction energy: +35.7 ± 0.6 kcal/mol

reactant: OC1=C(F)[S:1][S:2][CH2:3][CH2:4]1
product: OC(C(F)=[S:1])=[CH2:4].[S:2]=[CH2:3]
bonds: broken S1-S2, C3-C4
barrier: 39.8 ± 0.6 kcal/mol
reaction energy: +34.1 ± 0.6 kcal/mol

reactant: OC1=C(F)[S:1][S:2]CC1
product: [OH+]=C(CC[S-:2])C(F)=[S:1]
bonds: broken S1-S2
barrier: 42.1 ± 2.1 kcal/mol
reaction energy: +39.6 ± 2.1 kcal/mol

reactant: FC1=C([OH:1])CC[S:3][S:2]1
product: FC(C(CC[SH:3])=[O:1])=[S:2]
bonds: broken O1-H4, S2-S3; formed S3-H4
barrier: 53.1 ± 0.6 kcal/mol
reaction energy: +5.1 ± 0.6 kcal/mol

reactant: O[C:1]1=C(F)[S:2][S:3][CH2:4]C1
product: O[CH:1](C[CH:4]=[S:3])C(F)=[S:2]
bonds: broken S2-S3, C4-H5; formed C1-H5
barrier: 59.6 ± 0.6 kcal/mol
reaction energy: +13.6 ± 0.6 kcal/mol

reactant: FC1=[C:2]([OH:1])[CH2:3]CSS1
product: FC(SSC[CH3:3])=[C:2]=[O:1]
bonds: broken O1-H4, C2-C3; formed C3-H4
barrier: 96.4 ± 0.6 kcal/mol
reaction energy: +19.1 ± 0.6 kcal/mol

---

reactant: C/[CH:2]=C/N=[CH:3]/N.C[C@H]1[C@H](F)[C@@H]1[NH2:1]
product: C[C@H]1[C@H](F)[C@@H]1[NH:1][C@H:3](N)/N=C/[CH2:2]C
bonds: broken N1-H4; formed N1-C3, H4-C2
barrier: 55.9 ± 0.8 kcal/mol
reaction energy: -9.5 ± 0.8 kcal/mol

---

reactant: CO[C@H]([C@](Cl)(C[OH:3])OC)[CH:1]=[O:2]
product: CO[C@@H]1[C@@](Cl)(OC)C[O:3][C@H:1]1[OH:2]
bonds: broken O3-H4; formed C1-O3, O2-H4
barrier: 40.8 ± 0.8 kcal/mol
reaction energy: -4.8 ± 0.8 kcal/mol

reactant: CO[C@@H](C=O)[C@:1](OC)([Cl:2])[CH2:3]O
product: COC(C=O)/[C:1](OC)=[CH:3]\O.[ClH:2]
bonds: broken C1-Cl2, C3-H4; formed Cl2-H4
barrier: 42.4 ± 0.8 kcal/mol
reaction energy: +22.4 ± 0.8 kcal/mol

reactant: CO[C@@](Cl)(CO)[C@H:3](C=[O:4])[O:2][CH3:1]
product: COC(Cl)(CO)/[CH:3]=C/[OH:4].[CH2:1]=[O:2]
bonds: broken C1-H5, O2-C3; formed O4-H5
barrier: 64.8 ± 0.8 kcal/mol
reaction energy: +18.6 ± 0.8 kcal/mol

reactant: CO[C@@](Cl)(CO)[C@H:1](C=[O:2])OC
product: COC(Cl)(CO)/[C:1](=C\[OH:2])OC
bonds: broken C1-H3; formed O2-H3
barrier: 77.4 ± 0.8 kcal/mol
reaction energy: +9.6 ± 0.8 kcal/mol

reactant: CO[C@@H](C=O)[C@@:1](Cl)(OC)[CH2:2][OH:3]
product: CO[C@@H](C=O)[C@@H:1](Cl)OC.[CH2:2]=[O:3]
bonds: broken C1-C2, O3-H4; formed C1-H4
barrier: 104.3 ± 0.8 kcal/mol
reaction energy: +22.7 ± 0.8 kcal/mol

---

reactant: CC1(C)OCC[CH2:1][CH:2]1[F:3]
product: CC1(C)OCC[CH:1]=[CH:2]1.[FH:3]
bonds: broken C1-H4, C2-F3; formed F3-H4
barrier: 66.9 ± 0.6 kcal/mol
reaction energy: +14.3 ± 0.6 kcal/mol

reactant: C[C:1]1([CH3:2])C(F)CCC[O:3]1
product: C[C:1](C(F)CCC[OH:3])=[CH2:2]
bonds: broken C1-O3, C2-H4; formed O3-H4
barrier: 72.3 ± 0.6 kcal/mol
reaction energy: +16.3 ± 0.6 kcal/mol

reactant: CC1(C)C(F)C[CH2:3][CH2:2][O:1]1
product: CC(C)(C(F)C[CH:3]=[CH2:2])[OH:1]
bonds: broken O1-C2, C3-H4; formed O1-H4
barrier: 83.3 ± 0.6 kcal/mol
reaction energy: +11.9 ± 0.7 kcal/mol

reactant: C[C:1]1(C)[O:2]CCC[CH:3]1F
product: C[C:1](C)=[C:3](F)CCC[OH:2]
bonds: broken C1-O2, C3-H4; formed O2-H4
barrier: 88.8 ± 0.6 kcal/mol
reaction energy: +14.0 ± 0.7 kcal/mol

reactant: C[C:1]1(C)C(F)CC[CH2:3][O:2]1
product: C[CH:1](C)C(F)CC[CH:3]=[O:2]
bonds: broken C1-O2, C3-H4; formed C1-H4
barrier: 90.0 ± 2.1 kcal/mol
reaction energy: +3.8 ± 0.6 kcal/mol

reactant: C[C:1]1([CH3:2])C(F)CC[CH2:4][O:3]1
product: C[C:1](C(F)CC[CH2:4][CH3:2])=[O:3]
bonds: broken C1-C2, O3-C4; formed C2-C4
barrier: 116.7 ± 2.1 kcal/mol
reaction energy: +0.7 ± 0.6 kcal/mol